Computed activation energies (gas phase, no zero-point energy; relative to separate molecules)

reaction, barrier (kJ/mol)
C=C=C=CC=C.NC1C=C1C=O>>C=C=C1C=CC[C@]2(C=O)[C@@H](N)[C@H]12,34 ± 4
C=C=C=CC=C.NC1C=C1C=O>>C=C=C=C[C@H](C)[C@H]1C(=C=O)[C@@H]1N,134 ± 4
C=C=C=CC=C.NC1C=C1C=O>>C=C[C@H]1C#CC[C@@H](C2=C[C@@H]2N)O1,138 ± 4
ClC1=NOC=CS1>>N#CCl.O=CC=S,92 ± 9
CC1O/C1=N\C#CCO>>C/C=C1\N=C=C(CO)O1,186 ± 3
CC1O/C1=N\C#CCO>>CC1OC1=[N+]=C=CC[O-],331 ± 9
CC1O/C1=N\C#CCO>>CC1O/C1=N\C=C1/CO1,343 ± 3
C[C@H]1OC(=C=S)[C@@H]1O>>CC(C=O)OC#CS,171 ± 2
C[C@H]1OC(=C=S)[C@@H]1O>>CC1O/C(=C\O)C1=S,239 ± 9
C/C=C\C(N)F.C=C1OC2CN12>>C/C=C\[C@H](F)N[C@@]1(C)O[C@@H]2CN21,218 ± 4
C/C=C\C(N)F.C=C1OC2CN12>>C/C=C\[C@H](F)[NH2+]C[C-]1O[C@@H]2CN12,274 ± 4
CC(C)(C)OC#N>>C=C(C)C.N=C=O,137 ± 2
CC(C)(C)OC#N>>CC(C)(C)N=C=O,207 ± 2